Computed reactant, transition state and product (gas phase, electronic energies; ±0.015 eV)

C[C@H]1[C@@H](O)OC[C@H]1O → C[C@@H](C=O)[C@H](O)CO

Reactant (Å):
C -1.987 -0.016 -0.105
C -0.570 0.516 -0.148
C 0.380 -0.183 -1.130
O 0.253 -1.590 -1.120
C 1.738 0.296 -0.623
O 1.564 0.635 0.769
C 0.234 0.398 1.136
O 0.071 -0.921 1.634
H -2.456 0.085 -1.083
H -2.003 -1.067 0.169
H -2.586 0.536 0.619
H -0.573 1.579 -0.405
H 0.207 0.127 -2.158
H 0.256 -1.863 -0.195
H 2.068 1.195 -1.146
H 2.493 -0.480 -0.720
H -0.022 1.120 1.911
H 0.693 -1.031 2.357

Transition state (Å), 1.81 eV above it:
C -2.031 0.056 -0.181
C -0.584 0.514 -0.137
C 0.377 -0.283 -1.029
O 0.215 -1.677 -0.896
C 1.739 0.189 -0.539
O 1.616 0.353 0.899
C 0.026 0.353 1.243
O 0.046 -0.868 1.774
H -2.421 0.124 -1.196
H -2.115 -0.975 0.153
H -2.650 0.676 0.466
H -0.512 1.567 -0.424
H 0.245 -0.046 -2.085
H 0.064 -1.842 0.047
H 2.000 1.164 -0.947
H 2.528 -0.529 -0.738
H -0.100 1.194 1.929
H 1.320 -0.636 1.421

Product (Å), at 0.32 eV:
C -2.066 0.069 -0.393
C -0.644 0.481 -0.008
C 0.399 -0.325 -0.801
O 0.392 -1.699 -0.455
C 1.795 0.238 -0.621
O 2.164 0.282 0.749
C -0.450 0.280 1.478
O -0.571 -0.811 2.000
H -2.234 0.254 -1.452
H -2.218 -0.989 -0.197
H -2.807 0.631 0.174
H -0.489 1.537 -0.236
H 0.137 -0.258 -1.862
H 0.007 -1.784 0.427
H 1.839 1.265 -0.983
H 2.498 -0.367 -1.196
H -0.223 1.162 2.091
H 2.234 -0.628 1.051

Changing bonds at start, saddle and product (Å; atoms numbered as listed): O6–C7 1.40, 1.63, 2.71; O8–H18 0.96, 1.34, 2.97; O6–H18 2.46, 1.16, 0.96


C=CC1(C(=O)O)CCO1 → C/C=C1\CCO1.O=C=O (loss of carbon dioxide)

Reactant (Å):
C -0.694 1.620 1.430
C -0.494 0.304 1.351
C 0.006 -0.398 0.132
C 1.513 -0.701 0.194
O 2.007 -1.648 -0.341
O 2.264 0.232 0.811
C -0.341 0.165 -1.266
C -0.865 -1.252 -1.528
O -0.734 -1.594 -0.126
H -1.032 2.084 2.345
H -0.535 2.266 0.576
H -0.669 -0.336 2.208
H 1.680 0.869 1.243
H -1.118 0.921 -1.230
H 0.493 0.500 -1.875
H -1.894 -1.344 -1.865
H -0.202 -1.866 -2.135

Transition state (Å), 1.70 eV above it:
C -0.091 1.564 1.550
C -0.567 0.268 1.319
C -0.278 -0.379 0.106
C 1.521 -0.542 0.235
O 1.855 -1.562 -0.302
O 2.094 0.443 0.739
C -0.472 0.115 -1.332
C -0.868 -1.348 -1.585
O -0.831 -1.633 -0.162
H -0.221 1.990 2.534
H -0.148 2.270 0.726
H -0.865 -0.373 2.142
H 1.113 1.154 1.332
H -1.289 0.825 -1.423
H 0.409 0.481 -1.852
H -1.861 -1.519 -1.993
H -0.116 -1.932 -2.110

Product (Å), at -0.82 eV:
C 0.027 1.781 1.318
C -0.315 0.325 1.279
C -0.671 -0.294 0.161
C 2.492 -0.852 0.251
O 2.214 -1.098 -0.849
O 2.796 -0.606 1.343
C -0.867 0.051 -1.294
C -1.152 -1.453 -1.432
O -0.976 -1.636 -0.000
H -0.629 2.330 1.993
H -0.061 2.231 0.330
H -0.258 -0.258 2.190
H 1.049 1.934 1.666
H -1.714 0.702 -1.496
H 0.015 0.412 -1.812
H -2.158 -1.727 -1.737
H -0.409 -2.020 -1.987

Bond lengths, start to saddle to product (Å; atoms in order): C3–C4 1.54, 1.81, 3.21; O6–H13 0.97, 1.35, 3.10; C1–H13 2.50, 1.29, 1.09